Loss of ketene: 4 computed examples (gas phase, no zero-point energy; products apart; closed-shell steps only; ±0.7 kcal/mol)

(reaction energy; kcal/mol)
C#COC(C)P(Br)C(=O)S>>C=C=O.C=CP(Br)C(=O)S  -17.6
C=C(O)OC(OC)C(C)(C)C>>C=C=O.COC(O)C(C)(C)C  11.1
CO/C=C/CC(C=N)C(C)=O>>C=C=O.CO/C=C/C/C=C/N  29.2
CCSC1(C(C)=O)CN=C1F>>C=C=O.CCSC1=C(F)NC1  38.3